Computed reactant, transition state and product (electronic energies, gas phase; ±0.012 eV)

[SiH3]N1CC1 → C=[N+]([CH2-])[SiH3] (ring opening)

Reactant (Å):
Si 0.535 0.790 -1.260
N -0.038 0.653 0.360
C -1.130 -0.260 0.690
C 0.246 -0.537 1.157
H 1.902 1.337 -1.234
H 0.558 -0.531 -1.939
H -0.364 1.691 -2.003
H -1.857 0.128 1.389
H -1.530 -0.890 -0.096
H 0.504 -0.350 2.189
H 0.779 -1.355 0.685

Transition state (Å), 1.97 eV above it:
Si 0.560 0.821 -1.267
N -0.129 0.093 0.140
C -1.412 -0.291 0.469
C 0.548 -0.552 1.167
H 1.794 1.488 -0.818
H 0.900 -0.176 -2.303
H -0.417 1.775 -1.820
H -1.786 -0.007 1.437
H -2.023 -0.873 -0.212
H 1.140 0.013 1.877
H 0.429 -1.617 1.269

Product (Å), at 1.04 eV:
Si 0.499 0.718 -1.126
N -0.192 -0.042 0.324
C -1.490 -0.373 0.234
C 0.697 -0.399 1.263
H 1.642 1.531 -0.690
H 0.929 -0.340 -2.050
H -0.553 1.548 -1.729
H -1.938 -0.983 1.002
H -2.067 0.042 -0.572
H 1.697 -0.009 1.192
H 0.382 -1.015 2.088

Changing bonds at start, saddle and product (Å; atoms numbered as listed): C3–C4 1.48, 2.10, 2.42